Isomers by computed energy, kcal/mol (gas phase, no zero-point energy; best shapes found; machine-learned potential, ±0.5 kcal/mol)

isomer,energy
OC1=CN=CCC1,0
C=C1C=NCCO1,9
C=C/N=C\C(=C)O,20